Calculated reaction path (electronic energies, gas phase; machine-learned potential, ±0.7 kcal/mol)

CC[C@@](N)(F)[C@@](C)(SC)SN → CCC(=N)C(C)(SC)SN.F (loss of hydrogen fluoride)

Start (Å)
C 1.910 -1.367 1.679
C 0.388 -1.330 1.695
C -0.331 -0.129 1.078
N -1.702 -0.249 1.419
F 0.235 1.026 1.694
C -0.187 0.085 -0.454
C -0.592 -1.183 -1.199
S -1.245 1.527 -0.886
C -1.293 1.412 -2.681
S 1.524 0.428 -1.021
N 1.939 1.956 -0.456
H 2.330 -0.406 1.970
H 2.251 -2.113 2.396
H 2.308 -1.624 0.704
H -0.028 -2.232 1.250
H 0.059 -1.327 2.737
H -1.823 -0.362 2.415
H -2.261 0.520 1.078
H 0.119 -1.981 -0.982
H -0.583 -1.019 -2.274
H -1.584 -1.500 -0.885
H -1.962 0.627 -3.020
H -0.288 1.253 -3.068
H -1.662 2.373 -3.031
H 1.284 2.650 -0.798
H 1.935 1.981 0.555

Saddle point (Å), 29.1 kcal/mol above the start
C 1.641 -1.682 1.486
C 0.161 -1.379 1.676
C -0.419 -0.191 0.968
N -1.272 0.533 1.629
F 1.104 1.074 2.126
C -0.329 -0.029 -0.527
C -0.486 -1.378 -1.233
S -1.643 1.132 -1.079
C -1.219 1.381 -2.807
S 1.365 0.558 -0.979
N 1.612 1.995 -0.203
H 2.210 -0.802 1.769
H 1.903 -2.519 2.131
H 1.890 -1.952 0.463
H -0.448 -2.233 1.355
H -0.029 -1.227 2.736
H -1.156 0.560 2.631
H -1.666 1.356 1.196
H 0.294 -2.074 -0.936
H -0.411 -1.227 -2.309
H -1.462 -1.809 -1.011
H -1.539 0.540 -3.416
H -0.147 1.539 -2.905
H -1.753 2.276 -3.117
H 1.022 2.736 -0.559
H 1.519 1.838 0.832

Product (Å), -1.4 kcal/mol from the start
C 1.658 -1.585 1.577
C 0.140 -1.406 1.527
C -0.287 -0.134 0.842
N -0.559 0.876 1.580
F -0.231 0.668 4.164
C -0.303 -0.055 -0.676
C -0.422 -1.403 -1.373
S -1.660 1.076 -1.140
C -1.467 1.152 -2.928
S 1.348 0.601 -1.189
N 1.507 2.087 -0.448
H 2.117 -0.731 2.073
H 1.903 -2.478 2.149
H 2.096 -1.675 0.586
H -0.322 -2.264 1.039
H -0.245 -1.356 2.543
H -0.387 0.805 3.234
H -0.844 1.690 1.040
H 0.411 -2.053 -1.105
H -0.405 -1.270 -2.453
H -1.356 -1.889 -1.099
H -1.833 0.248 -3.406
H -0.425 1.326 -3.186
H -2.067 1.997 -3.258
H 0.800 2.752 -0.734
H 1.574 2.034 0.559

Changing bonds at start, saddle and product (Å; atoms numbered as listed): C3–F5 1.43, 2.29, 3.42; N4–H17 1.01, 1.01, 1.66; F5–H17 2.59, 2.37, 0.95


CC(=O)C(=O)OC(F)(F)F → CC(=O)C(=O)F.O=C(F)F

Start (Å)
O -1.240 1.139 -1.419
C -0.787 0.301 -0.707
C 0.725 0.036 -0.641
O 1.123 -1.090 -0.794
O -1.650 -0.525 -0.021
C -1.252 -1.231 1.079
F -0.790 -2.424 0.772
F -0.316 -0.575 1.767
F -2.310 -1.377 1.851
C 1.577 1.254 -0.497
H 1.373 1.720 0.467
H 2.622 0.973 -0.562
H 1.319 1.976 -1.268

Saddle point (Å), 43.4 kcal/mol above the start
O -1.424 1.306 -0.942
C -0.717 0.479 -0.588
C 0.724 -0.001 -0.873
O 0.916 -1.027 -1.446
O -1.650 -1.170 -0.269
C -1.469 -1.241 0.940
F -0.558 -2.034 1.456
F -0.642 0.281 1.220
F -2.447 -1.110 1.794
C 1.740 0.991 -0.403
H 1.642 1.119 0.674
H 2.728 0.630 -0.663
H 1.550 1.955 -0.875

Product (Å), +4.6 kcal/mol from the start
O -1.287 1.390 -1.032
C -0.477 0.841 -0.380
C 0.921 0.388 -0.796
O 1.039 -0.651 -1.392
O -2.118 -1.843 -0.206
C -2.020 -2.052 0.941
F -1.012 -2.643 1.532
F -0.695 0.533 0.922
F -2.895 -1.738 1.861
C 2.039 1.312 -0.427
H 2.058 1.452 0.654
H 2.980 0.899 -0.771
H 1.866 2.288 -0.882

Bond lengths, start to saddle to product (Å; atoms in order): C2–O5 1.38, 1.92, 3.15; C6–F8 1.33, 1.76, 2.90; C2–F8 2.67, 1.82, 1.36